Calculated relative energies of isomers, kcal/mol (gas phase, electronic energies; best shapes found; ±0.4 kcal/mol)

| isomer | energy |
|---|---|
| C[C@@H]1C[C@](F)(S)C(=O)S1 | 0.0 |
| O=C1C[C@@H](S)C[C@]1(F)S | 10.0 |
| O[C@]12C[C@H](C[C@]1(F)S)S2 | 24.3 |

| isomer | energy |
|---|---|
| Fc1cc[nH]n1 | 0.0 |
| Fc1ccn[nH]1 | 3.7 |
| FC1=CCN=N1 | 27.3 |
| FC1=N[NH2+][C-]=C1 | 67.2 |